Calculated start, saddle point and product (gas phase, no zero-point energy; ±2 kcal/mol)

SCC1OCOO1 → C=[SH+].O=COC[O-]

Reactant (Å):
S 2.54 0.30 1.13
C 0.94 1.04 0.75
C 0.26 0.34 -0.41
O -0.14 -0.98 -0.05
C -1.49 -1.06 -0.45
O -1.68 -0.03 -1.38
O -0.94 1.02 -0.69
H 2.06 -0.92 1.40
H 1.14 2.07 0.47
H 0.28 1.02 1.61
H 0.90 0.29 -1.29
H -2.14 -0.93 0.41
H -1.68 -2.00 -0.97

Transition state (Å), 36.5 kcal/mol above it:
S 2.39 0.11 1.28
C 0.93 1.01 1.00
C 0.20 0.60 -0.68
O -0.02 -0.77 -0.58
C -1.40 -1.09 -0.59
O -2.05 -0.81 -1.72
O -0.76 1.39 -0.73
H 1.81 -1.09 1.42
H 1.12 2.07 0.94
H 0.08 0.75 1.63
H 1.12 0.77 -1.25
H -1.91 -0.59 0.25
H -1.46 -2.18 -0.43

Product (Å), at 21.1 kcal/mol:
S 2.75 0.12 1.26
C 1.36 0.88 1.90
C 0.00 0.57 -1.19
O -0.36 -0.68 -0.83
C -1.77 -0.92 -0.84
O -2.27 -1.19 -2.04
O -0.76 1.45 -1.47
H 2.25 -1.12 1.17
H 1.42 1.94 2.07
H 0.54 0.30 2.29
H 1.09 0.65 -1.19
H -2.30 -0.05 -0.43
H -1.92 -1.78 -0.18

Bond lengths, start to saddle to product (Å; atoms in order): C2–C3 1.51, 1.88, 3.39; O6–O7 1.45, 2.74, 3.10